Lowest calculated barriers found (gas phase, electronic energies; products apart; closed-shell steps only; machine-learned potential)

# [BH3-]C(C)(S)C#[O+]
* CC1(C=O)[BH2-][SH+]1, Ea = 9 ± 1 kcal/mol, energy change -29 ± 1 kcal/mol
* BC(C)C(=O)S, Ea = 20 ± 1 kcal/mol, energy change -27 ± 1 kcal/mol

# C=C(C)N(C)C(C)CN
* CC1CNC(C)(C)N1C, Ea = 61 ± 1 kcal/mol, energy change -12 ± 1 kcal/mol
* C/C=C/N.CN=C(C)C, Ea = 61 ± 1 kcal/mol, energy change +11 ± 1 kcal/mol
* C=C([CH2-])[NH+](C)C(C)CN, Ea = 74 ± 1 kcal/mol, energy change +52 ± 1 kcal/mol  ([1,3] hydrogen shift)
* C=C(C)N(C)CC.C=N, Ea = 108 ± 1 kcal/mol, energy change +23 ± 1 kcal/mol

# C/C=C/C(C)/C=N\C
* C=N[C@@H]1[C@@H](C)[C@@H]1CC, Ea = 40 ± 1 kcal/mol, energy change +4 ± 1 kcal/mol
* C=C[C@@H]1[C@@H](C)[C@@H]1NC, Ea = 54 ± 1 kcal/mol, energy change +10 ± 1 kcal/mol

# CC(=O)C(C=O)=C(C)C
* CC1=C(C=O)C(C)(C)O1, Ea = 39 ± 1 kcal/mol, energy change +14 ± 1 kcal/mol  (ring closure (ring of 4))
* C=C=O.CC(C)=C=CO, Ea = 63 ± 1 kcal/mol, energy change +51 ± 1 kcal/mol  (loss of ketene)
* CC(=O)[C@@]1(C=O)C[C@H]1C, Ea = 68 ± 2 kcal/mol, energy change +5 ± 1 kcal/mol
* C=C(O)C(C=O)=C(C)C, Ea = 69 ± 1 kcal/mol, energy change +12 ± 1 kcal/mol  ([1,3] hydrogen shift)